Lowest calculated barriers found (gas phase, electronic energies; relative to separate molecules; products apart, ions in contact)

reaction, barrier, reaction energy (kJ/mol)
CS.O=[N+]([O-])/C=C/C(F)(F)F >> C[S-].O=[N+](O)/C=C/C(F)(F)F  149 ± 9  137 ± 9
CS.O=[N+]([O-])/C=C/C(F)(F)F >> C=[SH+].[O-]N(O)/C=C/C(F)(F)F  180 ± 9  179 ± 9
CS.O=[N+]([O-])/C=C/C(F)(F)F >> C[SH]=O.O=N/C=C/C(F)(F)F  191 ± 3  57 ± 3